Computed reactions, easiest found (electronic energies, gas phase; reactants and products apart; closed-shell steps only)

{"reactant": "C=C(S)C(N)S.OC1(F)COO1", "reactions_ev": [{"product": "C=C(S)C(N)S.O=C(F)COO", "barrier": 1.56, "reaction_energy": -0.72, "error": 0.04}]}

* * *

{"reactant": "Nc1ccc(C2=NOCC2)cc1", "reactions_ev": [{"product": "C/C=C(\\N=O)c1ccc(N)cc1", "barrier": 3.47, "reaction_energy": 1.13, "error": 0.04}, {"product": "N=C1C=CC(C2=NOCC2)=CC1", "barrier": 3.57, "reaction_energy": 1.15, "error": 0.04, "type": "[1,3] hydrogen shift"}, {"product": "C=CC(N=O)c1ccc(N)cc1", "barrier": 3.72, "reaction_energy": 1.42, "error": 0.04}]}

* * *

{"reactant": "S=C1C/C(=C/S)SCO1", "reactions_ev": [{"product": "S=C[C@@]12C[C@]1(S)OCS2", "barrier": 1.79, "reaction_energy": 0.93, "error": 0.03}, {"product": "S=C1C/C(=C/[S-])[SH+]CO1", "barrier": 1.8, "reaction_energy": 1.61, "error": 0.03, "type": "[1,4] hydrogen shift"}, {"product": "S/C=C1/C=C(S)OCS1", "barrier": 2.25, "reaction_energy": 0.09, "error": 0.03, "type": "[1,3] hydrogen shift"}, {"product": "S=CC1(S)COC(=S)C1", "barrier": 2.5, "reaction_energy": -0.04, "error": 0.03}, {"product": "C=O.S=C1CC(=S)C1S", "barrier": 2.94, "reaction_energy": 1.85, "error": 0.03, "type": "loss of formaldehyde"}, {"product": "O=CS/C(=C\\S)CC=S", "barrier": 2.96, "reaction_energy": 0.31, "error": 0.03}, {"product": "S=CC1=[S+]COC([S-])C1", "barrier": 3.49, "reaction_energy": 1.74, "error": 0.09, "type": "[1,5] hydrogen shift"}]}

* * *

{"reactant": "C1CC(C2CO2)=NO1", "reactions_ev": [{"product": "C/C=C(\\N=O)C1CO1", "barrier": 3.42, "reaction_energy": 0.91, "error": 0.03}, {"product": "C=C[C@@H](N=O)[C@@H]1CO1", "barrier": 3.6, "reaction_energy": 1.27, "error": 0.03}, {"product": "OC[C@@H]1C2=NOC[C@@H]21", "barrier": 3.84, "reaction_energy": 1.54, "error": 0.03}]}